Calculated relative energies of isomers, kcal/mol (gas phase, no zero-point energy; best shapes found; ±0.6 kcal/mol)

CC1=NC(C)(CN)C1  0.0
C[C@@H]1C[C@@](C)(C=N)N1  2.5
C[C@@H]1C[C@@]2(C)[C@H](N)N12  16.2